Calculated start, saddle point and product (gas phase, no zero-point energy; machine-learned potential, ±2 kJ/mol)

CC(C)(S)C(N)(N)Cl → CC(C)(S)C(N)=[NH2+].[Cl-] (dissociation)

19
reactant, positions in Å
C 0.28 1.22 -1.33
C -0.40 0.36 -0.27
C -0.53 1.16 1.02
S -2.07 -0.15 -0.87
C 0.40 -0.93 0.02
N -0.18 -1.70 1.04
N 1.75 -0.63 0.33
Cl 0.38 -1.95 -1.63
H -0.33 2.10 -1.52
H 1.26 1.55 -0.98
H 0.40 0.68 -2.27
H 0.46 1.39 1.40
H -1.06 2.10 0.81
H -1.08 0.61 1.78
H -2.74 0.75 -0.14
H 0.26 -2.60 1.11
H -1.17 -1.84 0.84
H 2.21 -1.43 0.76
H 2.27 -0.37 -0.49

19
transition state, 47 kJ/mol above the reactant
C 0.31 0.94 -1.40
C -0.39 0.41 -0.14
C -0.41 1.49 0.95
S -2.11 -0.05 -0.59
C 0.38 -0.78 0.41
N -0.21 -1.93 0.65
N 1.65 -0.60 0.72
Cl -0.35 -2.31 -2.22
H -0.24 1.81 -1.76
H 1.33 1.25 -1.19
H 0.32 0.16 -2.17
H 0.60 1.83 1.18
H -0.98 2.34 0.58
H -0.87 1.13 1.86
H -2.66 0.59 0.45
H 0.38 -2.72 0.87
H -0.95 -2.15 -0.02
H 2.24 -1.38 0.93
H 2.10 0.27 0.50

19
product, 11 kJ/mol relative to the reactant
C 0.11 0.61 -1.59
C -0.31 0.46 -0.13
C -0.05 1.77 0.61
S -2.10 0.05 -0.09
C 0.42 -0.72 0.50
N 0.52 -1.84 -0.14
N 0.95 -0.56 1.72
Cl -0.92 -2.60 -2.48
H -0.39 1.49 -2.01
H 1.19 0.76 -1.65
H -0.16 -0.26 -2.19
H 1.01 2.02 0.59
H -0.61 2.56 0.11
H -0.40 1.74 1.65
H -2.32 0.57 1.12
H 0.96 -2.62 0.31
H -0.04 -2.09 -1.09
H 1.38 -1.33 2.20
H 0.90 0.32 2.19

Bond lengths, start to saddle to product (Å; atoms in order): C5–Cl8 1.94, 3.12, 3.77


C=C/C(C#CC)=C\NC → CC#CC(=C/C)/C=N/C ([1,5] hydrogen shift)

20
reactant, positions in Å
C -0.29 -1.14 -2.47
C -0.73 -1.11 -1.21
C -0.15 -0.36 -0.09
C -0.29 -0.93 1.22
C -0.42 -1.45 2.30
C -0.56 -2.07 3.61
C 0.46 0.85 -0.21
N 0.69 1.54 -1.37
C 0.81 2.98 -1.29
H -0.81 -1.73 -3.21
H 0.62 -0.64 -2.78
H -1.60 -1.71 -0.95
H -1.05 -1.40 4.32
H 0.42 -2.34 4.02
H -1.15 -2.98 3.55
H 0.82 1.33 0.68
H 0.17 1.20 -2.16
H 1.19 3.37 -2.24
H -0.13 3.48 -1.05
H 1.54 3.24 -0.52

20
transition state, 116 kJ/mol above the reactant
C -0.42 -0.62 -2.49
C -0.61 -1.08 -1.16
C 0.01 -0.49 -0.06
C -0.14 -1.03 1.25
C -0.25 -1.49 2.37
C -0.39 -2.06 3.70
C 0.51 0.83 -0.20
N 0.64 1.41 -1.37
C 0.70 2.87 -1.39
H -1.14 -0.97 -3.22
H 0.60 -0.62 -2.86
H -1.37 -1.82 -0.95
H -0.87 -1.35 4.38
H 0.58 -2.32 4.12
H -1.00 -2.96 3.68
H 0.65 1.41 0.71
H -0.10 0.69 -2.18
H 1.30 3.20 -2.23
H -0.30 3.29 -1.49
H 1.14 3.25 -0.47

20
product, -10 kJ/mol relative to the reactant
C -0.79 -0.63 -2.60
C -0.69 -1.10 -1.19
C -0.24 -0.40 -0.13
C -0.23 -0.99 1.18
C -0.21 -1.45 2.29
C -0.18 -2.03 3.63
C 0.26 0.99 -0.18
N 0.60 1.58 -1.26
C 1.06 2.95 -1.12
H -1.51 -1.24 -3.15
H 0.17 -0.71 -3.10
H -1.02 -2.11 -0.98
H -0.61 -1.34 4.36
H 0.84 -2.25 3.94
H -0.75 -2.95 3.67
H 0.34 1.49 0.79
H -1.08 0.42 -2.66
H 2.05 3.03 -1.59
H 0.39 3.61 -1.66
H 1.13 3.28 -0.08

Changing bonds at start, saddle and product (Å; atoms numbered as listed): N8–H17 1.01, 1.32, 2.47; C1–H17 2.41, 1.38, 1.09